Calculated reaction energies (gas phase, no zero-point energy; reactants and products apart; closed-shell steps only; from a machine-learned potential)

From CC(Cl)N(N)O.OC/C=C\Br

| product | reaction energy (kJ/mol) |
|---|---|
| C[C@H](Cl)N(O)N[C@H](CO)CBr | -94 ± 3 |

From C=C1CCSC1(O)Cl

| product | reaction energy (kJ/mol) |
|---|---|
| C=C1CCSC1=O.Cl | -23 ± 2 |
| OC1=C(CCl)CCS1 | -20 ± 2 |
| C=C(CCS)C(=O)Cl | -14 ± 2 |
| O/C(Cl)=C1/CCSC1 | -8 ± 2 |
| C[C@]12CCS[C@@]1(Cl)O2 | 22 ± 2 |
| C/C(CC=S)=C(\O)Cl | 55 ± 2 |

From C=C(O)/C(C)=N\C#N

| product | reaction energy (kJ/mol) |
|---|---|
| C=C1OC(=N)N=C1C | -66 ± 2 |
| CC1=C(O)CN=C=N1 | 147 ± 2 |
| CC(=O)/C(C)=N\C#N | -28 ± 2 |

From F[C@]12C[C@H]1ON2

| product | reaction energy (kJ/mol) |
|---|---|
| N=C(F)CC=O | -348 ± 2 |

From CO/C(C=O)=C1/BN1

| product | reaction energy (kJ/mol) |
|---|---|
| COC1=COBC1=N | -149 ± 2 |
| BN=C=C(C=O)OC | -30 ± 2 |

From Cc1coc(O)c1.N=C(O)C=O

| product | reaction energy (kJ/mol) |
|---|---|
| CC1=COC(=O)[C@H]1[C@@H](O)C(=N)O | -111 ± 4 |

From C#CC(O)/C(CO)=N\CC

| product | reaction energy (kJ/mol) |
|---|---|
| C#C[C@H]1O[C@@]1(CO)NCC | 44 ± 3 |

From C=NN(SC(C)CC)C(F)=S

| product | reaction energy (kJ/mol) |
|---|---|
| C#N.CCC(C)S/N=C(/F)S | -47 ± 3 |
| C=NN1S[C@H](CC)C[C@]1(F)S | -23 ± 3 |

From SCO/C=N/S

| product | reaction energy (kJ/mol) |
|---|---|
| C=S.O=CNS | 49 ± 2 |
| C=S.O/C=N/S | 75 ± 2 |
| [S-]/[NH+]=C/OCS | 67 ± 2 |
| [S-]COCN=[SH+] | 223 ± 9 |

From C1=COPC1

| product | reaction energy (kJ/mol) |
|---|---|
| C1=[O+][P-]CC1 | 131 ± 9 |
| O=CC1CP1 | 55 ± 1 |
| O=C/C=C\P | 78 ± 1 |

From FC1=C=C(CBr)COC1

| product | reaction energy (kJ/mol) |
|---|---|
| C=C(F)C#CCBr.C=O | 21 ± 3 |
| C=C(C#CF)CBr.C=O | 87 ± 3 |

From N=C1C=NC=[N+]1[BH-](CO)CBr

| product | reaction energy (kJ/mol) |
|---|---|
| N=C1C=NCN1B(CO)CBr | -137 ± 3 |
| N=C1CN=C[N+]12[BH-](CO)C2Br | 52 ± 3 |
| N#C/C=N\C=[NH+]\[BH-](CO)CBr | 34 ± 3 |